Computed reactions, easiest found (electronic energies, gas phase; products apart, ions in contact; closed-shell steps only)

Start: C=C1C[C@H](S)[C@@]1(C)C#N
* C/C(C#N)=C(\C)CC=S, reaction energy -8.8 ± 0.6 kcal/mol, barrier 39.4 ± 0.6 kcal/mol
* C=C(C)C(C)(C#N)C=S, reaction energy -2.4 ± 0.6 kcal/mol, barrier 40.9 ± 0.6 kcal/mol
* C=C(CC=S)C(C)C#N, reaction energy -3.5 ± 0.6 kcal/mol, barrier 65.3 ± 0.7 kcal/mol

* * *

Start: FC1CCOO1
* CC=O.O=CF, reaction energy -49.7 ± 0.4 kcal/mol, barrier 38.7 ± 0.4 kcal/mol  (loss of acetaldehyde)
* C=O.CC(=O)F, reaction energy -49.6 ± 0.4 kcal/mol, barrier 44.0 ± 0.4 kcal/mol  (loss of formaldehyde)
* C1=COOC1.F, reaction energy 21.6 ± 0.4 kcal/mol, barrier 58.5 ± 0.4 kcal/mol  (loss of hydrogen fluoride)

* * *

Start: CC1=C(/N=C\Cl)CC=C1
* CC1=CCC=C1/N=C\Cl, reaction energy 0.6 ± 0.6 kcal/mol, barrier 31.5 ± 0.6 kcal/mol  ([1,5] hydrogen shift)
* C=C1C=CC/C1=N/CCl, reaction energy 6.5 ± 0.6 kcal/mol, barrier 40.0 ± 0.7 kcal/mol  ([1,5] hydrogen shift)
* CC1=CC=C/C1=N\CCl, reaction energy 5.0 ± 0.6 kcal/mol, barrier 67.9 ± 0.6 kcal/mol  ([1,7] hydrogen shift)
* CC1=C[C@H]2CC1=N[C@H]2Cl, reaction energy 63.6 ± 0.6 kcal/mol, barrier 97.8 ± 0.6 kcal/mol  (ring closure (ring of 5))

* * *

Start: CCC(Cl)(Cl)C(=O)C#N
* C/C=C(\Cl)C(=O)C#N.Cl, reaction energy 9.6 ± 0.6 kcal/mol, barrier 58.0 ± 0.6 kcal/mol  (loss of hydrogen chloride)
* C=C.N#CC(O)=C(Cl)Cl, reaction energy 34.1 ± 0.6 kcal/mol, barrier 60.3 ± 0.6 kcal/mol  (loss of ethylene)
* CC(Cl)(CCl)C(=O)C#N, reaction energy -3.9 ± 0.6 kcal/mol, barrier 80.1 ± 0.6 kcal/mol
* CC=C(Cl)Cl.N#CC=O, reaction energy 28.0 ± 0.6 kcal/mol, barrier 89.1 ± 2.1 kcal/mol
* N#CC1(O)CCC1(Cl)Cl, reaction energy 7.5 ± 0.6 kcal/mol, barrier 90.7 ± 0.6 kcal/mol
* N=C1CCC(Cl)(Cl)C1=O, reaction energy -6.8 ± 0.6 kcal/mol, barrier 94.7 ± 0.7 kcal/mol

* * *

Start: O=C1CNC(F)C1
* F.O=C1C=CNC1, reaction energy 9.7 ± 0.5 kcal/mol, barrier 40.4 ± 0.5 kcal/mol  (loss of hydrogen fluoride)
* F.O=C1CC=NC1, reaction energy 13.2 ± 0.5 kcal/mol, barrier 43.3 ± 0.5 kcal/mol  (loss of hydrogen fluoride)
* [O-]C1=CC(F)[NH2+]C1, reaction energy 38.4 ± 0.5 kcal/mol, barrier 64.7 ± 0.5 kcal/mol  (hydrogen shift)
* C=C(O)C/N=C/F, reaction energy 23.4 ± 0.5 kcal/mol, barrier 72.4 ± 0.5 kcal/mol
* C=C(O)C/N=C\F, reaction energy 22.5 ± 0.5 kcal/mol, barrier 76.9 ± 0.5 kcal/mol
* OC1=CC(F)NC1, reaction energy 11.5 ± 0.5 kcal/mol, barrier 77.4 ± 0.5 kcal/mol  ([1,3] hydrogen shift)
* OC1=CNC(F)C1, reaction energy 13.6 ± 0.5 kcal/mol, barrier 80.5 ± 0.5 kcal/mol  ([1,3] hydrogen shift)
* O[C@]12C[C@@H](F)N1C2, reaction energy 44.5 ± 0.5 kcal/mol, barrier 88.2 ± 0.5 kcal/mol

* * *

Start: C=CN(N)C(=C)C(C)C
* C/C=N\N.C=C=C(C)C, reaction energy 23.1 ± 0.6 kcal/mol, barrier 70.2 ± 0.7 kcal/mol
* C#CC(C)C.C/C=N\N, reaction energy 25.3 ± 0.6 kcal/mol, barrier 70.6 ± 0.7 kcal/mol

* * *

Start: C[C@H]1O[C@@]1(F)S
* CC(O)C(F)=S, reaction energy -16.6 ± 0.4 kcal/mol, barrier 37.7 ± 0.4 kcal/mol
* CC(S)C(=O)F, reaction energy -34.5 ± 0.4 kcal/mol, barrier 42.6 ± 0.4 kcal/mol
* CC1OC1=S.F, reaction energy 8.7 ± 0.4 kcal/mol, barrier 43.6 ± 0.4 kcal/mol  (loss of hydrogen fluoride)
* CC(F)C(=O)S, reaction energy -27.8 ± 0.4 kcal/mol, barrier 49.7 ± 0.4 kcal/mol
* C=CC(O)(F)S, reaction energy -12.8 ± 0.4 kcal/mol, barrier 58.0 ± 0.4 kcal/mol
* CCOC(F)=S, reaction energy -19.9 ± 0.4 kcal/mol, barrier 63.9 ± 0.5 kcal/mol

* * *

Start: CCC1(C=O)OC(C)=C1N
* CC/C(C=O)=C(\N)C(C)=O, reaction energy -27.6 ± 0.7 kcal/mol, barrier 22.6 ± 0.7 kcal/mol  (ring opening)
* CC/C(=C\O)OC(C)=C=N, reaction energy 19.7 ± 0.7 kcal/mol, barrier 45.9 ± 0.7 kcal/mol
* C=C.CC1OC(C=O)=C1N, reaction energy 28.1 ± 0.7 kcal/mol, barrier 60.1 ± 0.7 kcal/mol  (loss of ethylene)

* * *

Start: C=C(C)OC(F)SC(C)(C)N
* C=C(C)N.C=C(C)OC(F)S, reaction energy 21.3 ± 0.8 kcal/mol, barrier 36.0 ± 0.8 kcal/mol
* C=C(C)OC(F)SC(=C)C.N, reaction energy 18.0 ± 0.8 kcal/mol, barrier 72.5 ± 0.8 kcal/mol  (loss of ammonia)
* CC(=O)CC(F)SC(C)(C)N, reaction energy -18.0 ± 0.8 kcal/mol, barrier 78.2 ± 2.1 kcal/mol  ([1,3] shift of a group)
* C=CC.CC(C)(N)SC(=O)F, reaction energy -5.7 ± 0.8 kcal/mol, barrier 89.6 ± 0.8 kcal/mol  (loss of propene)
* C.C=C(C)OC(F)SC(C)=N, reaction energy 12.7 ± 0.8 kcal/mol, barrier 104.1 ± 0.8 kcal/mol  (loss of methane)

* * *

Start: CC#CC[SiH](O)O
* C=C=C(C)[SiH](O)O, reaction energy 0.9 ± 0.5 kcal/mol, barrier 39.7 ± 0.5 kcal/mol  ([1,3] shift of a group)
* C=C=CC.O=[SiH]O, reaction energy 44.6 ± 0.5 kcal/mol, barrier 41.9 ± 0.5 kcal/mol
* CC#CC[SiH]([O-])[OH2+], reaction energy 47.4 ± 0.5 kcal/mol, barrier 53.3 ± 0.5 kcal/mol  ([1,3] hydrogen shift)
* CC#CC[Si](=O)O.[H][H], reaction energy 44.6 ± 0.5 kcal/mol, barrier 62.0 ± 0.5 kcal/mol  (loss of hydrogen)
* CC#CC.O=[SiH]O, reaction energy 40.5 ± 0.5 kcal/mol, barrier 69.0 ± 0.5 kcal/mol
* CC1=CC1[SiH](O)O, reaction energy 23.5 ± 0.5 kcal/mol, barrier 75.9 ± 0.5 kcal/mol

* * *

Start: CSN(CO)[C@](O)(Br)[C@H](C)O
* Br.CSN(CO)C(=O)C(C)O, reaction energy -2.7 ± 0.8 kcal/mol, barrier 17.8 ± 0.8 kcal/mol  (loss of hydrogen bromide)
* C=O.CSN[C@](O)(Br)[C@H](C)O, reaction energy 15.0 ± 0.8 kcal/mol, barrier 51.5 ± 0.8 kcal/mol  (loss of formaldehyde)
* C=O.CS/[NH+]=C(\O)C(C)O.[Br-], reaction energy 2.8 ± 0.9 kcal/mol, barrier 52.5 ± 0.8 kcal/mol
* C=S.C[C@H](O)[C@@](O)(Br)NCO, reaction energy 16.7 ± 0.8 kcal/mol, barrier 53.8 ± 0.8 kcal/mol

* * *

Start: CNC(C=O)OCC=N
* C=CN.CNC(=O)C=O, reaction energy -15.6 ± 0.6 kcal/mol, barrier 48.5 ± 0.6 kcal/mol
* CNC=C=O.N=CCO, reaction energy 19.8 ± 0.6 kcal/mol, barrier 69.5 ± 0.6 kcal/mol
* C=N.N=CCO/C=C\O, reaction energy 25.9 ± 0.6 kcal/mol, barrier 70.0 ± 0.6 kcal/mol
* C/N=C/OCC=N.[C-]#[O+].[H][H], reaction energy 19.3 ± 0.6 kcal/mol, barrier 71.8 ± 0.6 kcal/mol
* CN/C(=C\O)OCC=N, reaction energy 6.5 ± 0.7 kcal/mol, barrier 76.8 ± 0.7 kcal/mol  ([1,3] hydrogen shift)